Calculated reaction energies (gas phase, electronic energies; products apart; closed-shell steps only)

COCN(C=O)Cc1ccco1
* C=C1OC=CC1O/C=N/COC, energy change 34.5 ± 0.8 kcal/mol
* C=C1CC=CO1.CO/C=N/C=O, energy change 30.7 ± 0.8 kcal/mol
* C=C1CC=CO1.CO/C=N\C=O, energy change 36.0 ± 0.8 kcal/mol
* C=C1CC=CO1.COCN=C=O, energy change 27.2 ± 0.8 kcal/mol
* COC/N=C\c1ccco1.[CH]O, energy change 97.9 ± 0.8 kcal/mol
* CO/C=N\Cc1ccco1.[CH]O, energy change 92.2 ± 0.8 kcal/mol
CC(=O)NCN(C=O)CCN
* CC(=O)NCN1CCNC1O, energy change 13.7 ± 0.8 kcal/mol
* C/C(O)=N\CN(C=O)CCN, energy change 15.8 ± 0.8 kcal/mol
* C=NC(C)=O.NCC/N=C\O, energy change 47.5 ± 0.8 kcal/mol
* C=C(O)NCN(C=O)CCN, energy change 25.0 ± 0.8 kcal/mol
* C.NCCN(C=O)CN=C=O, energy change 19.8 ± 0.8 kcal/mol
CN(C=O)CBr
* C=[N+](C)C([O-])Br, energy change 32.5 ± 0.5 kcal/mol
* CO/C=N/CBr, energy change 18.9 ± 0.4 kcal/mol
* C/N=C/OCBr, energy change 19.5 ± 0.4 kcal/mol
* CN1[C@@H](O)[C@@H]1Br, energy change 35.5 ± 0.4 kcal/mol
* CNCBr.[C-]#[O+], energy change 12.1 ± 0.4 kcal/mol
* C=NCBr.C=O, energy change 41.8 ± 0.4 kcal/mol
* CBr.CN=C=O, energy change 10.8 ± 0.4 kcal/mol
CC(=O)OCN(C=O)CC=O
* CC1(O)OC=CN(C=O)CO1, energy change 16.1 ± 0.8 kcal/mol
* CC(=O)OCN(C=O)/C=C/O, energy change 10.7 ± 0.8 kcal/mol
* C=CO.CC(=O)O/C=N/C=O, energy change 37.4 ± 0.8 kcal/mol
* C=C=O.CC(=O)OC/N=C/O, energy change 29.8 ± 0.8 kcal/mol
O=CN(CCC(=O)O)CC1CO1
* CC(=O)CN(C=O)CCC(=O)O, energy change -28.9 ± 0.8 kcal/mol
* O=CCCN(C=O)CCC(=O)O, energy change -19.8 ± 0.8 kcal/mol
Cc1ccc(-n2ccc(=O)cc2)cc1
* C#C.Cc1ccc(/N=C/C=C=O)cc1, energy change 77.3 ± 1.0 kcal/mol
C=CCn1ccc(=O)cc1
* C=CCC1C=NC=CC1=O, energy change 13.2 ± 0.7 kcal/mol
NCn1ccc(=O)cc1
* C=N.Oc1ccncc1, energy change 18.4 ± 0.6 kcal/mol
* C=N.O=C1C=CN=CC1, energy change 38.5 ± 0.6 kcal/mol
* C=N.O=c1cc[nH]cc1, energy change 21.1 ± 0.6 kcal/mol
* NCN1C=C=C(O)C=C1, energy change 41.1 ± 0.7 kcal/mol
* C#C.NC/N=C/C=C=O, energy change 79.7 ± 0.6 kcal/mol
* C=CN1C=CC(=O)NC1, energy change 8.2 ± 0.6 kcal/mol
COC(=O)n1ccc(=O)cc1
* C#C.COC(=O)/N=C/C=C=O, energy change 77.8 ± 0.8 kcal/mol
* C=O.O=c1ccn([C]O)cc1, energy change 70.4 ± 0.8 kcal/mol
N#Cn1ccc(=O)cc1
* N#CN1C=C=C(O)C=C1, energy change 44.5 ± 0.7 kcal/mol
* C#C.N#C/N=C/C=C=O, energy change 67.1 ± 0.6 kcal/mol
* C=CN(C#N)C=C=C=O, energy change 45.2 ± 0.6 kcal/mol
O=c1ccn(B(O)O)cc1
* OB(O)N1C=C=C(O)C=C1, energy change 44.0 ± 0.7 kcal/mol
* OB(O)Oc1ccncc1, energy change -10.2 ± 0.7 kcal/mol
* O=C1C=CN=CC1B(O)O, energy change 26.2 ± 0.7 kcal/mol
O=c1ccn(OC(F)(F)F)cc1
* O=C1C=C=NC=C1.OC(F)(F)F, energy change 19.6 ± 0.8 kcal/mol
* O=C(F)F.O=C1C=CN=CC1F, energy change -7.3 ± 0.9 kcal/mol
* OC1=C=CN(OC(F)(F)F)C=C1, energy change 40.6 ± 0.9 kcal/mol